Isomers by computed energy, kcal/mol (gas phase, no zero-point energy; best shapes found; ±0.6 kcal/mol)

C=CS(=O)(=O)CCC1CCC1  0.0
O=S1(O)=CCC2(CCC2)CC1  22.1
C=CS(=O)(O)=CCC1CCC1  48.4
C=C=S(=O)(O)CCC1CCC1  58.5

---

C=C(C=C(C)C)NC  0.0
CNC1=CC(C)(C)C1  7.1
C=C(NC)[C@H]1C[C@@H]1C  8.7
C/N=C1\CC1C(C)C  19.3
C=C(C)[CH-]C(=C)[NH2+]C  51.0

---

CC(=N)C1(O)CCNO1  0.0
CC(=N)C(=O)CCNO  6.8
C=C(N)C(=O)CCNO  8.5

---

CCC(=O)/C=C/N  0.0
CC(=O)C/C=C/N  6.2
CC(=O)/C=C\CN  10.8
C[C@H]1OC=C[C@@H]1N  11.5
C=CC(O)/C=C/N  23.3
C[C@H]1O[C@@H]1/C=C/N  29.2